Calculated reactions, lowest barriers found (electronic energies, gas phase; reactants and products apart; closed-shell steps only; from a machine-learned potential)

product, reaction energy, barrier (kJ/mol)

Start: C=C(ONC)ON(C=N)SN
CNOC(=O)CN/C=N/SN	-272 ± 3	56 ± 3  ([3,3] sigmatropic shift)
C=N.CC(=O)ON(C=N)SN	-193 ± 3	83 ± 3
C=C(O)ON(C=N)SN.C=N	-100 ± 3	239 ± 3

---

Start: C=C1CCC(O)CC1
C[C@]12CC[C@H](CC1)O2	-26 ± 1	285 ± 1
C=C1CC=CCC1.O	+56 ± 1	313 ± 1  (loss of water)
C=C1CCC(=O)CC1.[H][H]	+91 ± 1	371 ± 2  (loss of hydrogen)
C=C(CC)CCC=O	+50 ± 1	377 ± 1
C=CCCC(=C)CO	+104 ± 1	427 ± 9

---

Start: C=CC=C(C)C.FCS
C/C=C\C(C)(C)SCF	-74 ± 3	142 ± 3  (addition)
C=CC(SCF)C(C)C	-78 ± 3	221 ± 9  (addition)
CC(C)/C=C\CC(F)S	-87 ± 3	249 ± 9  (addition)

---

Start: Brc1ccncn1.O/C(Cl)=C(/F)Br
O=C(Cl)[C@@](F)(Br)[C@H]1N=C(Br)C=CN1	-84 ± 4	40 ± 4  (addition)
O=C(Cl)[C@@](F)(Br)[C@@H]1N=C(Br)C=CN1	-82 ± 4	48 ± 4  (addition)
O=C(Cl)[C@@](F)(Br)[C@]1(Br)C=CN=CN1	-105 ± 4	76 ± 4  (addition)
O[C@@]1(Cl)[C@H]2C=N[C@H](N=C2Br)[C@@]1(F)Br	-62 ± 4	124 ± 4  ([4+2] cycloaddition)
O=C(Cl)[C@@](F)(Br)[C@H]1CC(Br)=NC=N1	-80 ± 4	137 ± 4  (addition)
O[C@@]1(Cl)N2C=N[C@H](C=C2Br)[C@@]1(F)Br	+9 ± 4	156 ± 4  ([4+2] cycloaddition)
O=C(Cl)[C@@](F)(Br)[C@H]1CN=CN=C1Br	-61 ± 4	168 ± 4  (addition)
O[C@@]1(Cl)N2C=C[C@](Br)(N=C2)[C@@]1(F)Br	+21 ± 4	174 ± 4  ([4+2] cycloaddition)